Easiest reactions found, calculated (gas phase, electronic energies; relative to separate molecules; products apart, ions in contact; from a machine-learned potential)

reaction, barrier, reaction energy (kcal/mol)
F.N#CC(F)F>>N=C(F)C(F)F,50 ± 1,-9 ± 1
F.N#CC(F)F>>F/N=C/C(F)F,89 ± 1,+39 ± 1
F.N#CC(F)F>>N#CC(F)(F)F.[H][H],119 ± 1,+16 ± 1
F.N#CC(F)F>>FCF.N#CF,120 ± 1,+23 ± 1
C#N.F>>N=CF,51 ± 1,-5 ± 1
C#N.F>>C=NF,90 ± 1,+42 ± 1
C#N.F>>N#CF.[H][H],110 ± 1,+40 ± 1
N#CC1CCC1.S>>N=C(S)C1CCC1,48 ± 1,-5 ± 1
N#CC1CCC1.S>>[NH+]#CC1CCC1.[SH-],57 ± 1,+52 ± 1
N#CC1CCC1.S>>SN[C]C1CCC1,59 ± 1,+48 ± 1
N#CC1CCC1.S>>S/N=C/C1CCC1,68 ± 2,+9 ± 1
N#CC#N.S>>N#CC(=N)S,53 ± 1,-12 ± 1
N#CC#N.S>>N=C=C=NS,83 ± 1,+40 ± 1